Easiest reactions found, calculated (gas phase, electronic energies; products in contact)

product, barrier, reaction energy (kcal/mol)

# C=C([O-])Cc1ccc(Cl)cc1
C=C(O)[CH-]c1ccc(Cl)cc1	39.8 ± 0.8	12.8 ± 0.8  ([1,3] hydrogen shift)
C=C([CH2-])Oc1ccc(Cl)cc1	57.5 ± 0.8	37.3 ± 0.8  ([1,3] shift of a group)
[CH-]=C(O)Cc1ccc(Cl)cc1	62.8 ± 0.8	42.7 ± 0.8  ([1,3] hydrogen shift)
C=C(O)Cc1c[c-]c(Cl)cc1	75.7 ± 0.8	32.8 ± 0.8  (hydrogen shift)
C#C/C=C\C1=COC(=C)C1.[Cl-]	85.8 ± 0.8	38.6 ± 0.8  (loss of chloride)

# C/C([O-])=C/c1ccccc1
C=C(O)[CH-]c1ccccc1	53.7 ± 0.4	27.7 ± 0.4  ([1,3] hydrogen shift)
C/C(O)=C/c1c[c-]ccc1	92.1 ± 0.4	52.4 ± 0.4  (hydrogen shift)

# C/C([O-])=C/C1CC1
C/C(O)=C/[C-]1CC1	37.1 ± 0.3	36.1 ± 0.4  ([1,4] hydrogen shift)
[CH2-]C1C=C(C)OC1	50.7 ± 0.3	36.0 ± 2.0  ([1,5] shift of a group)
CC1=C[CH-]CCO1	66.4 ± 0.3	23.7 ± 2.0  ([1,4] shift of a group)

# C=C([O-])CC
[CH2-]CC(C)=O	49.6 ± 0.2	36.7 ± 0.2  ([1,4] hydrogen shift)
C=C(O)[CH-]C	50.6 ± 0.2	30.7 ± 0.2  ([1,3] hydrogen shift)
[CH-]=C(O)CC	61.3 ± 0.2	40.8 ± 0.2  ([1,3] hydrogen shift)
C/C=C(\C)[O-]	65.4 ± 0.2	4.6 ± 0.2  ([1,3] hydrogen shift)
[CH2-]C1(O)CC1	68.9 ± 0.2	55.3 ± 0.2
C=C.C=[C-]O	69.3 ± 0.2	67.8 ± 0.2  (loss of ethylene)
C=C([CH2-])OC	90.2 ± 2.0	45.3 ± 0.2  ([1,3] shift of a group)
CC/C=C\[O-]	109.2 ± 0.6	3.3 ± 0.2

# [O-]/C(=C\O)Cc1ccc(F)cc1
[O-]/C=C(\O)Cc1ccc(F)cc1	9.6 ± 0.8	1.9 ± 0.8  ([1,4] hydrogen shift)

# C=C([O-])CNC(C)=O
C=C(O)C/N=C(/C)[O-]	6.7 ± 0.6	0.6 ± 0.6  ([1,4] hydrogen shift)
C=C(O)CNC(=C)[O-]	29.4 ± 0.6	16.9 ± 0.6  ([1,6] hydrogen shift)
C=C(O)[CH-]NC(C)=O	52.8 ± 0.6	32.6 ± 0.6  ([1,3] hydrogen shift)
[CH-]=C(O)CNC(C)=O	64.5 ± 0.6	45.5 ± 0.6  ([1,3] hydrogen shift)